Lowest calculated barriers found (gas phase, no zero-point energy; products apart, ions in contact; machine-learned potential, ±0.7 kcal/mol)

From CNCC(Cl)OC(C)(C)Br

| product | reaction energy (kcal/mol) | barrier (kcal/mol) |
|---|---|---|
| CN/C=C\OC(C)(C)Br.Cl | +14.6 | 44.7 |
| CC(C)=O.C[NH+]1CC1Cl.[Br-] | +14.8 | 49.2 |
| C=C(C)Br.CNCC=O.Cl | +31.6 | 53.9 |